Loss of ethylene, calculated (gas phase, no zero-point energy; products apart; closed-shell steps only)

barrier, reaction energy in kcal/mol
C=C[C@@](C)(CC)S[C@H](C)N=N → C/C=C(\C)SC(C)N=N.C=C: 61 ± 1, 25 ± 1
CCCc1ccco1 → C=C.C=C1CC=CO1: 70 ± 1, 44 ± 1
C/C=C\C(=N/CC)OCN → C/C=C\C(=N)OCN.C=C: 74 ± 1, 24 ± 1
C=C[C@@](C)(O)[C@H](N)CN → C=C.CC(=O)C(N)CN: 86 ± 1, 11 ± 1
CCCC(C)C → C=C.CC(C)C: 94 ± 2, 25 ± 1